Calculated reactions, lowest barriers found (electronic energies, gas phase; products apart, ions in contact; from a machine-learned potential, ±0.6 kcal/mol)

**CC(NCO)SC(F)F**

| product | reaction energy (kcal/mol) | barrier (kcal/mol) | kind |
|---|---|---|---|
| C/C=[NH+]/CO.FC(F)[S-] | 16.8 | 30.7 | dissociation |
| C=O.CC(N)SC(F)F | 17.1 | 47.0 | loss of formaldehyde |
| C=NC(C)SC(F)F.O | 12.2 | 59.1 | loss of water |
| CC([S-])[NH+](CO)C(F)F | 18.7 | 66.7 | [1,3] shift of a group |